[1,2] hydrogen shift: 6 computed examples (gas phase, electronic energies; closed-shell steps only)

(barrier, reaction energy; kcal/mol)
- CC1(/C=N/O)COC1 → CC1(/C=[NH+]/[O-])COC1: 58.0 ± 0.6, 13.3 ± 0.6
- C[C@H]1OP2[C@H](O)N1CN2C#N → CC1OP2C(O)[NH+]1[CH-]N2C#N: 87.5 ± 0.8, 58.2 ± 0.8
- OC1=C(CCl)OC1 → OC1[CH-][O+]=C1CCl: 67.9 ± 0.5, 43.6 ± 2.1
- CO/C=[O+]/C → CO[C][OH+]C: 89.5 ± 0.2, 57.1 ± 0.2
- C#CN(C)C → C#C[NH+]([CH2-])C: 86.9 ± 0.4, 72.6 ± 0.3
- CC[SiH]1CC/C(=N\N)CO1 → CC[SiH]1CC/C(=[NH+]\[NH-])CO1: 68.0 ± 0.7, 21.5 ± 0.7